Easiest reactions found, calculated (electronic energies, gas phase; reactants and products apart; machine-learned potential, ±2 kJ/mol)

product, barrier, reaction energy (kJ/mol)

**CCO.NC[SiH3]**
CCO[SiH2]CN.[H][H]	155	-81

**C#CCCN.CCO**
C=C(CCN)OCC	202	-146  (addition)
CCO/C=C/CCN	217	-127  (addition)
CC/C=C(\O)CCN	331	-173